Computed reactions and their energies (gas phase, no zero-point energy; products apart; ±0.6 kcal/mol)

reaction, reaction energy (kcal/mol)
N[C@@]1(O)CC[C@@H]1CO>>N.O=C1CCC1CO  8.6
N[C@@]1(O)CC[C@@H]1CO>>NC(=O)CCCCO  -27.2
N[C@@]1(O)CC[C@@H]1CO>>N=C1CCC1CO.O  12.9
N[C@@]1(O)CC[C@@H]1CO>>NC1=CCC1CO.O  19.1
N[C@@]1(O)CC[C@@H]1CO>>N=C(O)CCCCO  -13.4
N[C@@]1(O)CC[C@@H]1CO>>N.OCC1CC=C1O  22.6
N[C@@]1(O)CC[C@@H]1CO>>CCC(CO)C(=N)O  -14.5